Calculated start, saddle point and product (gas phase, no zero-point energy; machine-learned potential, ±0.7 kcal/mol)

CC(=O)OC/N=C/N(C)C → C=NC(OC(C)=O)N(C)C ([3,3] sigmatropic shift)

Reactant (Å):
C 0.86 -0.67 -0.33
N -0.01 -1.15 0.48
C 0.20 -0.81 1.85
N 0.86 -0.93 -1.66
C 1.61 -0.08 -2.55
C -0.24 -1.67 -2.23
O -0.85 0.08 2.31
C -0.72 1.36 1.93
C -1.91 2.16 2.37
O 0.23 1.80 1.33
H 1.67 -0.01 -0.00
H 0.09 -1.68 2.48
H 1.16 -0.32 2.03
H 0.98 0.69 -3.01
H 2.41 0.41 -2.00
H 2.06 -0.68 -3.34
H -0.56 -2.43 -1.53
H -1.09 -1.02 -2.45
H 0.09 -2.14 -3.16
H -2.81 1.76 1.89
H -2.05 2.07 3.44
H -1.77 3.20 2.09

Transition state (Å), 29.5 kcal/mol above it:
C 0.98 -0.68 -0.06
N 0.30 -1.61 0.69
C 0.58 -1.52 1.94
N 0.83 -0.65 -1.36
C 1.51 0.39 -2.11
C -0.35 -1.21 -1.99
O -0.49 0.34 2.59
C -0.75 1.01 1.57
C -1.97 1.90 1.57
O -0.07 0.99 0.49
H 1.87 -0.21 0.33
H 0.05 -2.15 2.64
H 1.43 -0.94 2.32
H 0.84 1.25 -2.24
H 2.39 0.72 -1.57
H 1.80 0.00 -3.08
H -0.73 -2.02 -1.38
H -1.12 -0.43 -2.08
H -0.09 -1.57 -2.98
H -2.76 1.41 0.99
H -2.32 2.06 2.58
H -1.74 2.84 1.08

Product (Å), at 10.6 kcal/mol:
C 0.50 -0.48 0.15
N 0.02 -1.70 0.77
C 0.60 -2.02 1.85
N 0.83 -0.71 -1.20
C 1.48 0.43 -1.82
C -0.27 -1.20 -2.02
O 0.06 0.98 2.35
C -0.69 1.15 1.42
C -1.83 2.13 1.39
O -0.59 0.49 0.25
H 1.36 -0.05 0.67
H 0.28 -2.93 2.36
H 1.40 -1.43 2.31
H 0.80 1.28 -1.96
H 2.32 0.75 -1.20
H 1.86 0.13 -2.79
H -0.77 -2.02 -1.51
H -1.01 -0.42 -2.23
H 0.13 -1.57 -2.96
H -2.68 1.71 0.87
H -2.09 2.40 2.41
H -1.50 3.02 0.85

Bond lengths, start to saddle to product (Å; atoms in order): C3–O7 1.44, 2.24, 3.09; C1–O10 3.04, 2.05, 1.46